Reactions found by calculation (electronic energies, gas phase; products apart; closed-shell steps only)

reactant: C/C(C=[O:1])=C(/[C:3]#[N:2])[NH2:4]
product: CC1=C[O:1][C:3](=[NH:2])C1=[NH:4]
bonds: broken N4-H5; formed O1-C3, N2-H5
barrier: 45 ± 1 kcal/mol
reaction energy: +4 ± 1 kcal/mol

reactant: C/C(=C(\N)[C:3]#[N:2])[CH:1]=O
product: CC1=C(N)[CH:3]=[N:2][C:1]1=O
bonds: broken C1-H4; formed C1-N2, C3-H4
barrier: 69 ± 2 kcal/mol
reaction energy: -2 ± 1 kcal/mol

reactant: C/C(C=[O:1])=C(/C#N)[NH2:2]
product: C/C(=C/[OH:1])C(C#N)=[NH:2]
bonds: broken N2-H3; formed O1-H3
barrier: 81 ± 2 kcal/mol
reaction energy: +4 ± 1 kcal/mol


reactant: CCC1([SH:1])CN(C)N=[CH:2]1
product: CCC1([S-:1])C[N+](C)=N[CH2:2]1
bonds: broken S1-H3; formed C2-H3
barrier: 41 ± 1 kcal/mol
reaction energy: +35 ± 1 kcal/mol

reactant: CC[C:1]1([SH:2])C=NN(C)[CH2:3]1
product: CC[c:1]1cnn(C)[cH:3]1.[SH2:2]
bonds: broken C1-S2, C3-H4; formed S2-H4
barrier: 43 ± 1 kcal/mol
reaction energy: -7 ± 1 kcal/mol

reactant: CCC1(S)CN(C)[N:2]=[CH:1]1
product: CCC1(S)CN(C)[NH:2][C:1]1
bonds: broken C1-H3; formed N2-H3
barrier: 75 ± 1 kcal/mol
reaction energy: +38 ± 1 kcal/mol

reactant: CC[C:1]1([SH:2])C=NN(C)[CH2:3]1
product: CC[C:1](/C=N\N(C)[CH3:3])=[S:2]
bonds: broken C1-C3, S2-H4; formed C3-H4
barrier: 81 ± 1 kcal/mol
reaction energy: +24 ± 1 kcal/mol